Calculated reactions, lowest barriers found (gas phase, no zero-point energy; reactants and products apart; closed-shell steps only)

reaction, barrier, reaction energy (kJ/mol)
CC1(C)OC1C=O>>C=C(C)O/C=C\O  180 ± 1  16 ± 1
CC1(C)OC1C=O>>CC(C)(C=O)C=O  239 ± 8  -70 ± 1
CC1(C)OC1C=O>>C=C(C)C(O)C=O  253 ± 2  -37 ± 1
CC1(C)OC1C=O>>CC1(C)[OH+]/C1=C/[O-]  286 ± 1  240 ± 1
CC1(C)OC1C=O>>CC1(C)O/C1=C/O  306 ± 1  81 ± 1
C=C[C@@]1(C)CC[C@H](C)[C@H](C)C1>>C[C@@H]1C[C@]2(C)CC[C@@]1(C)[C@H]2C  375 ± 2  -57 ± 2
C/C=C1/NC=C(N)N(C)C1=O>>C/C=C1\C(=O)N(C)C2(N)CN12  281 ± 3  42 ± 3
C/C=C1/NC=C(N)N(C)C1=O>>C/C=C1/NC=C([NH-])[NH+](C)C1=O  286 ± 3  228 ± 4
C[C@@]1(F)O[C@@H](O)OCS1>>C=S.CC(=O)F.O=CO  160 ± 3  61 ± 3
C[C@@]1(F)O[C@@H](O)OCS1>>CC(O)(F)SCOC=O  172 ± 3  -30 ± 3
C[C@@]1(F)O[C@@H](O)OCS1>>CC(F)(OC=O)SCO  188 ± 3  15 ± 3
C[C@@]1(F)O[C@@H](O)OCS1>>C=C1OC(O)OCS1.F  205 ± 3  94 ± 3
O=C1OC2NC=C12>>N=CC(=C=O)C=O  54 ± 2  -189 ± 2
O=C1OC2NC=C12>>O=C=C=CNC=O  164 ± 9  -173 ± 2
O=C1OC2NC=C12>>C#CC=N.O=C=O  177 ± 2  -175 ± 2
CC=C=NCF.CNC1=C(N)C1>>CC/C(=N/CF)C1(N)C/C1=N\C  145 ± 4  -196 ± 4
C=C1CSSN1.CS/C(P)=C/F>>CSC1=[PH2][C@@]2(CSSN2)C[C@@H]1F  102 ± 9  -66 ± 4
C=C1CSSN1.CS/C(P)=C/F>>C=C1CSSN1C(P)(CF)SC  168 ± 4  -69 ± 4
C=C1CSSN1.CS/C(P)=C/F>>C=C1CSSN1[C@@H](F)[C@H](P)SC  244 ± 4  -103 ± 4
C[C@@H]1O[C@H]2C[C@@](C)(O1)O[C@@H]2C>>C=C1C[C@H](O[C@@H](C)O)[C@@H](C)O1  245 ± 2  50 ± 2
C[C@@H]1O[C@H]2C[C@@](C)(O1)O[C@@H]2C>>C=C[C@@H]1C[C@](C)(O)O[C@H](C)O1  286 ± 2  34 ± 2
C[C@@H]1O[C@H]2C[C@@](C)(O1)O[C@@H]2C>>C=CO[C@]1(C)C[C@H](O)[C@@H](C)O1  287 ± 2  62 ± 2
C[C@@H]1O[C@H]2C[C@@](C)(O1)O[C@@H]2C>>CC1=CC[C@@](C)(O[C@H](C)O)O1  291 ± 2  7 ± 2
C[C@@H]1O[C@H]2C[C@@](C)(O1)O[C@@H]2C>>C=CO[C@H]1C[C@@](C)(O)O[C@@H]1C  294 ± 2  48 ± 2
C[C@@H]1O[C@H]2C[C@@](C)(O1)O[C@@H]2C>>C=C1C[C@@H]([C@@H](C)O)O[C@@H](C)O1  308 ± 2  42 ± 2
C[C@@H]1O[C@H]2C[C@@](C)(O1)O[C@@H]2C>>C[C@H](O)O[C@]1(C)C=C[C@@H](C)O1  338 ± 2  35 ± 2
CO/C=N/N=C=S>>COC#N.N#CS  187 ± 2  14 ± 2
CO/C=N/N=C=S>>CN(C=O)N=C=S  233 ± 2  -51 ± 2
CCC(C)(ON)PO>>CCC(C)=O.NPO  174 ± 2  -198 ± 2
CCC(C)(ON)PO>>CCC(C)O[NH2+]P[O-]  312 ± 2  30 ± 2
CCC(C)(ON)PO>>C/C(ON)=P/O.CC  367 ± 2  78 ± 2
C[C@@]1(F)OC[C@H]1O>>C=CO.CC(=O)F  260 ± 2  -27 ± 2
C[C@@]1(F)OC[C@H]1O>>C=C(F)C(O)CO  290 ± 2  9 ± 2
C[C@@]1(F)OC[C@H]1O>>C/C(F)=C\O.C=O  295 ± 2  96 ± 2
C[C@@]1(F)OC[C@H]1O>>C[C@@]1(F)O[C@H]1CO  315 ± 2  24 ± 2
C[C@@]1(F)OC[C@H]1O>>CC1(F)C=CO1.O  358 ± 2  90 ± 2
C=NC1CC=C=CC1>>C=N[C@@H]1CC=C2C[C@@H]21  241 ± 2  29 ± 2
C=NC1CC=C=CC1>>C#N.C1=CCCCC=1  316 ± 9  11 ± 2